Calculated reaction energies (electronic energies, gas phase; relative to separate molecules; from a machine-learned potential, ±0.03 eV)

product, reaction energy (eV)

Start: C#CN=C=O.C=C(S)NO
O=C=N/C=C/C/C(S)=N/O	-2.65  (addition)
C=C=NC(=O)SC(=C)NO	-1.07  (addition)